Loss of ethane: 6 computed examples (gas phase, no zero-point energy; products apart; closed-shell steps only; ±0.6 kcal/mol)

(reaction energy; kcal/mol)
CCC(C)(C)NC=N>>CC.CC(C)=NC=N  +21.7
CCC1(C)OCO[SiH2]1>>C=C1OCO[SiH2]1.CC  +21.9
C#C[C@H](CC)C[Si@H](CC)OC>>C#CC(/C=[SiH]/OC)CC.CC  +52.9
C=CN(CC)COCC>>C=CN(C=O)CC.CC  -13.8
CCC1C=CNC=C1>>CC.c1ccncc1  -7.5
C=C(C)C(C)(CC)C(=C)O>>C=C(C)C1(C)CC1=O.CC  +32.4